Lowest calculated barriers found (gas phase, no zero-point energy; products apart; closed-shell steps only)

CC1C=CN1N

| product | barrier (kcal/mol) | reaction energy (kcal/mol) | kind |
|---|---|---|---|
| C/C=C/C=N/N | 17.8 ± 0.4 | -25.8 ± 0.4 | ring opening |
| C/C=C\C=N\N | 21.6 ± 0.4 | -24.4 ± 0.4 | ring opening |
| CC1=CC=N1.N | 61.3 ± 2.0 | +18.5 ± 0.4 | loss of ammonia |
| CC1CC=[N+]1[NH-] | 67.0 ± 0.5 | +1.4 ± 0.4 | [1,4] hydrogen shift |

CC(C)N/C=C(\Br)C=O

| product | barrier (kcal/mol) | reaction energy (kcal/mol) | kind |
|---|---|---|---|
| CC(C)NC1OC=C1Br | 37.6 ± 0.6 | +33.0 ± 0.6 | ring closure (ring of 4) |
| C=CC.N=CC(Br)C=O | 64.4 ± 0.6 | +32.0 ± 0.6 | loss of propene |
| CC1(C)NC1/C(Br)=C\O | 68.6 ± 0.7 | +24.6 ± 0.6 |  |
| C=CC.N/C=C(\Br)C=O | 82.0 ± 0.6 | +21.6 ± 0.6 | loss of propene |
| C[C@H]1C[C@@H]([C@@H](Br)C=O)N1 | 101.0 ± 0.7 | +17.4 ± 0.6 |  |

C[C@]12COCS[C@H]1C2

| product | barrier (kcal/mol) | reaction energy (kcal/mol) | kind |
|---|---|---|---|
| CC1=COCSC1C | 78.0 ± 2.1 | -12.7 ± 0.6 |  |